Calculated barriers for different R in [R]C#C with pyrrole ([4+2] cycloaddition) (gas phase, no zero-point energy; relative to separate molecules; lowest routes found; ±3 kJ/mol)

R = aminomethyl: C#CCN.c1cc[nH]c1 → NCC1=C[C@@H]2C=C[C@H]1N2

barrier relative to R = H, reaction energy (kJ/mol)
R = vinyl, -2, -32
R = aminomethyl, -2, -24
R = amino, -2, -43
R = H, 0, -22
R = 4-methylphenyl, 3, -25
(R = H: 130 kJ/mol)